Isomers, calculated energies in kcal/mol (gas phase, electronic energies; best shapes found)

| isomer | energy |
|---|---|
| CCCC1=NCCC1F | 0.0 |
| C=N/C(CCC)=C(\C)F | 19.5 ± 0.6 |
| C=C(F)/C(CCC)=N\C | 22.5 ± 0.6 |

| isomer | energy |
|---|---|
| C/C=C(\CN)C(C)=S | 0.0 |
| C=C/C(CN)=C(\C)S | 4.3 ± 0.6 |
| C=C(S)/C(=C/C)CN | 5.8 ± 0.6 |
| C=C1SC1(CC)CN | 9.0 ± 0.6 |
| CC1CC(S)=C1CN | 11.0 ± 0.6 |
| CC/C(CN)=C1/CS1 | 12.2 ± 0.6 |
| C=C[C-](C[NH3+])C(=C)S | 52.1 ± 0.6 |

| isomer | energy |
|---|---|
| COCC1=NCCC1 | 0.0 |
| C=C(COC)/N=C\C | 19.7 ± 0.6 |
| C=CC(COC)N=C | 25.5 ± 0.6 |
| COCC1=[NH+][CH-]CC1 | 38.0 ± 0.6 |

| isomer | energy |
|---|---|
| CC1(O)CC=CN1 | 0.0 |
| CC(=O)CCC=N | 0.2 ± 0.5 |
| CC(=O)C/C=C\N | 0.9 ± 0.5 |
| C=C(O)CCC=N | 10.1 ± 0.5 |
| C=C(O)C/C=C\N | 13.8 ± 0.5 |
| N=C[C@H]1C[C@H](O)C1 | 21.9 ± 0.5 |

| isomer | energy |
|---|---|
| CC(O)(C=O)NC(=O)NS | 0.0 |
| CC(O)(CO)NC(=O)N=S | 28.0 ± 2.1 |
| CC1(O)CON(S)C(=O)N1 | 35.0 ± 0.7 |
| CC(=O)CON(S)C(N)=O | 38.2 ± 0.7 |
| CC1(O)CON(S)C(O)=N1 | 50.8 ± 0.7 |
| CC(=O)CON(S)C(=N)O | 52.3 ± 0.7 |